Loss of hydrogen chloride, calculated barrier and reaction energy (gas phase, electronic energies; products apart; closed-shell steps only; from a machine-learned potential, ±0.6 kcal/mol)

barrier, reaction energy in kcal/mol
N=C(C=C=O)OON(O)Cl → Cl.N=C(C=C=O)OON=O: 24.6, -27.2
C/N=C(\Cl)C(Br)CN → C/N=C1\NCC1Br.Cl: 36.7, +22.7
CC1=NC(F)(Cl)SNC1 → CC1=CNSC(F)=N1.Cl: 38.6, +13.9
N=C[C@@]1(F)C[C@@H](Cl)NC(=S)O1 → Cl.N=CC1(F)CC=NC(=S)O1: 39.5, +24.8
NN=C=C=C=CCCl → C=C=C=C=C=NN.Cl: 51.0, +24.4
CC(Cl)C(N)(O)O → C=CC(N)(O)O.Cl: 55.4, +22.9
C[C@@H](Cl)[C@@H](C)PCl → C/C=C(\C)PCl.Cl: 56.1, +16.4
C[C@@H](Cl)[C@@H](C)PCl → C=CC(C)PCl.Cl: 58.1, +20.1
CCC(F)(Cl)C(=O)F → C/C=C(/F)C(=O)F.Cl: 61.8, +16.0
CCSC(Cl)P(C)Cl → C=PC(Cl)SCC.Cl: 66.4, +41.5